Calculated reactions (gas phase, no zero-point energy; relative to separate molecules; machine-learned potential)

C/C(SC(=O)F)=C(\N)Br
→ Br.CC(=C=N)SC(=O)F: barrier 41.1 ± 0.6 kcal/mol  (loss of hydrogen bromide)
FC/C([SiH3])=C/Br
→ C=C=CBr.F[SiH3]: barrier 46.1 ± 0.5 kcal/mol
→ C#CCF.[SiH3]Br: barrier 60.1 ± 0.4 kcal/mol
→ FCC(=[SiH2])CBr: barrier 75.9 ± 0.4 kcal/mol  ([1,3] hydrogen shift)
→ FC/C=C(\[SiH3])Br: barrier 83.9 ± 0.4 kcal/mol
→ C/C(=C\F)[SiH2]Br: barrier 93.2 ± 0.4 kcal/mol
C/C=C/SSC.C/N=C(\O)C12[CH-][S+]1O2
→ CSSC1C(C)C2[S+]3OC23[C-](O)N1C: barrier 29.0 ± 1.0 kcal/mol  ([4+2] cycloaddition)
→ CSSC[C@H](C)N(C)C(=O)[C@]12[CH-][S+]1O2: barrier 31.0 ± 1.0 kcal/mol  (addition)
→ C=N[C@](O)([C@H](C)CSSC)[C@]12[CH-][S+]1O2: barrier 41.7 ± 1.0 kcal/mol  (addition)